Isomers, calculated energies in kcal/mol (electronic energies, gas phase; best shapes found; from a machine-learned potential, ±0.6 kcal/mol)

C=Cc1c(C)cnn1O < C=Cc1c(C)c[nH][n+]1[O-] < C=CC1C(C)=CN=[N+]1[O-]
0, 6, 17

C/C(=C/C=S)CC(C)O < C/C(=C\C=S)CC(C)O < C=CCC(C)(O)CC=S < C=C(CC=S)CC(C)O < C[C@H]1C[C@@](C)(CC=S)O1 < C[C@H]1C[C@@](C)(/C=C/S)O1
0, 2, 7, 8, 10, 12